Isomers, calculated energies in kJ/mol (electronic energies, gas phase; best shapes found; ±3 kJ/mol)

isomer,energy
Cc1nn(C)c(C)c1O,0
CC1=NN(C)C(C)C1=O,36
CC1=C([O-])C(C)N=[N+]1C,91
C=C1NN(C)C(C)C1=O,114
C=[N+]1NC(C)=C([O-])C1C,267

---

isomer,energy
C=C1C[C@H](Cl)[C@](C)(F)O1,0
C=C1O[C@@](C)(F)C[C@H]1Cl,4
C=C(F)CC(Cl)C(C)=O,37
C=C(F)C(Cl)CC(C)=O,38
C=C(F)CC(Cl)C(=C)O,81

---

isomer,energy
CC1=NCC(C)(C)CO1,0
C=C1NCC(C)(C)CO1,65
C=CNCC(C)(C)C=O,89
CC1(C)COC2(CN2)C1,121
C=NC(=C)OCC(C)C,130
C=C=NCC(C)(C)CO,135
[CH-]=C1[NH2+]CC(C)(C)CO1,375

---

isomer,energy
CN/C=N\OC,0
CN(C)/C=N\O,7
C[N+](C)=CN[O-],50
CN(C)[C]NO,127

---

isomer,energy
CC(F)C(=N)C1=CC1,0
CC(F)C(N)=C1C=C1,49
NC(CCF)=C1C=C1,67
N[C@@]1(C2=CC2)C[C@H]1F,82

---

isomer,energy
C=C(CC)C(=O)C(=O)CC=S,0
C=CSOC1=C(CC)CC1=O,120
CCC1=C2OSC(CC1)C2=O,125
C=CSOC(=C=O)C(=C)CC,160

---

isomer,energy
CC1=CC(=O)C[C@@H](Cl)[C@@H]1CO,0
CC1=CC(=O)[C@@](C)(Cl)[C@H]1CO,2
CC(=O)/C=C(C)\C(=C\Cl)CO,104
C/C(C=C=O)=C(\CO)C(C)Cl,116

---

isomer,energy
C/C(=N\N)[C@@H]1P[C@]1(C)CO,0
CC(=N\N)/C(P)=C(/C)CO,22
C/C(CO)=C(\P)[C-](C)[NH+]=N,109
C/C(=C\O)[C@@]1(P)[C@H](C)N1N,124